Lowest calculated barriers found (gas phase, no zero-point energy; reactants and products apart; closed-shell steps only; machine-learned potential)

# C=C(C)C1(Cl)CSC1
* C=C(C)C(=C)Cl.C=S, barrier 62 ± 2 kcal/mol, energy change 26 ± 1 kcal/mol  (retro-[2+2] cycloaddition)

# C/C(O)=C(\O)CC#CC#CCl
* CC(=O)C1(O)C/C1=C\C#CCl, barrier 44 ± 1 kcal/mol, energy change -6 ± 1 kcal/mol
* CC(O)C(=O)CC#CC#CCl, barrier 65 ± 1 kcal/mol, energy change -11 ± 1 kcal/mol  ([1,3] hydrogen shift)
* C/C(O)=C1/C/C(=C\C#CCl)O1, barrier 80 ± 1 kcal/mol, energy change -3 ± 1 kcal/mol

# NCC(=O)SC(=O)C(N)PS
* NC(=C=O)PS.NCC(O)=S, barrier 33 ± 1 kcal/mol, energy change 28 ± 1 kcal/mol
* N=CPS.NCC(O)=S.[C-]#[O+], barrier 35 ± 1 kcal/mol, energy change 26 ± 1 kcal/mol
* NC(PS)C(O)=S.NC=C=O, barrier 39 ± 1 kcal/mol, energy change 33 ± 1 kcal/mol
* NCC(=O)SC(=O)C([NH3+])[P-]S, barrier 47 ± 1 kcal/mol, energy change 30 ± 1 kcal/mol  ([1,3] hydrogen shift)
* NCPS.O=C1CNC(=O)S1, barrier 69 ± 1 kcal/mol, energy change -10 ± 1 kcal/mol

# C=CC(C)(CF)NC
* C/C=C(\C)CF.C=N, barrier 47 ± 1 kcal/mol, energy change 15 ± 1 kcal/mol
* C=[C-]C(C)(CF)[NH2+]C, barrier 70 ± 1 kcal/mol, energy change 62 ± 1 kcal/mol  ([1,3] hydrogen shift)
* C=CC(=C)CF.CN, barrier 74 ± 1 kcal/mol, energy change 18 ± 1 kcal/mol  (loss of methylamine)
* C[C@H]1N(C)[C@]1(C)CF, barrier 76 ± 1 kcal/mol, energy change 7 ± 1 kcal/mol
* CC1(CF)CCCN1, barrier 96 ± 1 kcal/mol, energy change -20 ± 1 kcal/mol
* C/N=C(\C)CF.C=C, barrier 102 ± 1 kcal/mol, energy change 19 ± 1 kcal/mol  (loss of ethylene)
* C/N=C(/C)CF.C=C, barrier 106 ± 1 kcal/mol, energy change 20 ± 1 kcal/mol  (loss of ethylene)

# BN(C)CC#N.Cc1o[nH][nH]sc1F
* BN(C)CC(=N)C1(F)SNNOC1=C, barrier 38 ± 1 kcal/mol, energy change -13 ± 1 kcal/mol  (addition)
* BN(C)CC(=N)n1[nH]oc(C)c(F)s1, barrier 45 ± 1 kcal/mol, energy change -18 ± 1 kcal/mol  (addition)
* BN(C)CC(=N)n1[nH]sc(F)c(C)o1, barrier 47 ± 1 kcal/mol, energy change -18 ± 1 kcal/mol  (addition)
* BN(C)C/C=N/C1(F)SNNOC1=C, barrier 49 ± 1 kcal/mol, energy change -12 ± 1 kcal/mol  (addition)

# C=C=C(C)C
* C#CC(=C)C.[H][H], barrier 79 ± 1 kcal/mol, energy change 36 ± 1 kcal/mol  (loss of hydrogen)

# C=C1NOCC1(C)C1=CO1
* CC1(C2=CO2)COCC1=N, barrier 41 ± 2 kcal/mol, energy change -37 ± 1 kcal/mol  ([1,3] shift of a group)

# N=C1CC1(N)F.S=CC1=NS1
* NC1(F)C=C1NSCC1=NS1, barrier 29 ± 1 kcal/mol, energy change -14 ± 1 kcal/mol  (addition)
* N=C1C[C@]1(F)N[C@]1(C=S)NS1, barrier 34 ± 1 kcal/mol, energy change -26 ± 1 kcal/mol  (addition)
* N=C1CC1(F)NSCC1=NS1, barrier 36 ± 1 kcal/mol, energy change -16 ± 1 kcal/mol  (addition)

# N=C=C=C1C=CC1
* C=CC=C=C=C=N, barrier 32 ± 1 kcal/mol, energy change -4 ± 1 kcal/mol  (ring opening)
* N#C/C=C1/C=CC1, barrier 69 ± 1 kcal/mol, energy change -38 ± 1 kcal/mol
* C=CCC#CC#N, barrier 72 ± 1 kcal/mol, energy change -30 ± 1 kcal/mol
* N=C=C1[C@@H]2C=C[C@H]12, barrier 74 ± 2 kcal/mol, energy change 21 ± 1 kcal/mol
* N=C=CC1=CC=C1, barrier 84 ± 1 kcal/mol, energy change 20 ± 1 kcal/mol  ([1,5] hydrogen shift)

# CS/C=C(\C)Br
* C.C=C(Br)C=S, barrier 70 ± 1 kcal/mol, energy change 19 ± 1 kcal/mol  (loss of methane)

# C=C=C(O)C(=C)NC
* C=C1CC(NC)=C1O, barrier 33 ± 1 kcal/mol, energy change -8 ± 1 kcal/mol  (ring closure (ring of 4))
* C=C=C([O-])/C(C)=[NH+]/C, barrier 34 ± 1 kcal/mol, energy change 7 ± 1 kcal/mol  ([1,4] hydrogen shift)
* C#C/C(O)=C(\C)NC, barrier 48 ± 1 kcal/mol, energy change -2 ± 1 kcal/mol  ([1,5] hydrogen shift)
* C=CC1(O)C/C1=N\C, barrier 51 ± 2 kcal/mol, energy change 9 ± 1 kcal/mol

# C=C=C(CC=O)C(C)N
* CC#CCC=O.CC=N, barrier 49 ± 1 kcal/mol, energy change 17 ± 1 kcal/mol
* C=C1OCC/C1=C(\C)N, barrier 60 ± 1 kcal/mol, energy change -24 ± 1 kcal/mol
* C=C[C@]1(CC=O)N[C@@H]1C, barrier 72 ± 1 kcal/mol, energy change -2 ± 1 kcal/mol